Calculated reaction path (gas phase, no zero-point energy; machine-learned potential, ±0.6 kcal/mol)

S=C=N[C@@H]1C[C@@H]2CC2=C1Cl → N#CS[C@@]12C[C@H]1CC=C2Cl ([3,3] sigmatropic shift)

16
reactant, positions in Å
S -3.543 -0.284 -2.408
C -2.028 0.068 -2.164
N -0.870 0.345 -2.077
C 0.200 0.458 -1.143
C 0.568 -0.886 -0.457
C 1.254 -0.409 0.817
C 0.576 -0.174 2.171
C 0.573 0.867 1.134
C -0.148 1.301 0.103
Cl -1.449 2.409 0.105
H 1.060 0.877 -1.668
H 1.192 -1.519 -1.085
H -0.359 -1.418 -0.233
H 2.336 -0.439 0.858
H 1.248 -0.093 3.014
H -0.382 -0.630 2.387

16
transition state, 46.0 kcal/mol above the reactant
S -2.402 -0.276 -0.263
C -1.782 0.105 -1.721
N -1.150 0.419 -2.665
C 0.805 0.715 -1.041
C 1.003 -0.727 -0.620
C 0.817 -0.601 0.894
C -0.308 -0.631 1.920
C -0.144 0.512 0.984
C 0.114 1.405 -0.051
Cl -0.583 2.948 -0.267
H 1.103 1.136 -1.988
H 1.960 -1.150 -0.917
H 0.199 -1.322 -1.060
H 1.746 -0.344 1.394
H 0.059 -0.503 2.930
H -1.209 -1.214 1.823

16
product, +29.9 kcal/mol relative to the reactant
S -2.071 -0.204 -0.054
C -1.820 0.085 -1.697
N -1.691 0.271 -2.838
C 0.965 0.743 -0.947
C 1.041 -0.765 -0.655
C 0.661 -0.665 0.819
C -0.366 -0.666 1.905
C -0.525 0.343 0.765
C 0.179 1.379 -0.043
Cl -0.273 3.035 -0.113
H 1.442 1.228 -1.786
H 2.036 -1.176 -0.813
H 0.333 -1.315 -1.275
H 1.482 -0.106 1.261
H 0.026 -0.357 2.863
H -1.193 -1.361 1.963

Changing bonds at start, saddle and product (Å; atoms numbered as listed): N3-C4 1.43, 2.56, 3.30; S1-C8 5.55, 2.70, 1.83


C=N[C@@](O)(CC)[C@H](C)O → C=CO.CC/C(O)=N/C

22
reactant, positions in Å
C -0.563 -0.062 2.561
N -0.184 -0.628 1.491
C 0.075 0.179 0.316
O -0.364 1.517 0.504
C 1.583 0.130 0.072
C 2.043 0.805 -1.213
C -0.732 -0.464 -0.829
C -2.228 -0.430 -0.574
O -0.273 -1.784 -1.058
H -0.750 -0.685 3.428
H -0.715 1.011 2.642
H 0.140 2.079 -0.088
H 2.052 0.601 0.939
H 1.888 -0.914 0.063
H 1.665 0.287 -2.092
H 3.130 0.798 -1.266
H 1.735 1.851 -1.276
H -0.511 0.090 -1.743
H -2.572 0.590 -0.418
H -2.473 -1.020 0.309
H -2.747 -0.858 -1.429
H -0.290 -2.222 -0.200

22
transition state, 55.3 kcal/mol above the reactant
C -1.255 -0.336 2.035
N -0.045 -0.583 1.474
C 0.369 0.305 0.592
O -0.128 1.597 0.684
C 1.789 0.185 0.094
C 2.089 0.800 -1.266
C -0.818 -0.472 -0.938
C -2.134 -0.374 -0.473
O -0.259 -1.721 -1.149
H -1.618 -1.113 2.697
H -1.502 0.682 2.333
H 0.353 2.154 0.068
H 2.415 0.657 0.856
H 2.039 -0.873 0.089
H 1.620 0.239 -2.070
H 3.162 0.796 -1.442
H 1.767 1.843 -1.341
H -0.435 0.285 -1.607
H -2.659 0.556 -0.643
H -1.983 -0.385 0.920
H -2.737 -1.272 -0.502
H -0.122 -2.102 -0.273

22
product, +5.6 kcal/mol relative to the reactant
C -1.415 -0.153 1.903
N -0.260 -0.278 1.025
C 0.688 0.550 1.163
O 0.631 1.527 2.108
C 1.897 0.540 0.280
C 1.860 1.684 -0.733
C -1.090 -1.794 -2.062
C -2.300 -1.344 -1.720
O 0.025 -1.766 -1.306
H -1.967 -1.089 1.887
H -1.131 0.084 2.927
H 1.447 2.034 2.087
H 2.789 0.615 0.908
H 1.933 -0.415 -0.235
H 1.022 1.551 -1.413
H 2.777 1.703 -1.319
H 1.753 2.654 -0.248
H -0.908 -2.242 -3.031
H -3.113 -1.427 -2.423
H -2.074 0.641 1.546
H -2.493 -0.901 -0.754
H -0.161 -1.310 -0.453

Changing bonds at start, saddle and product (Å; atoms numbered as listed): C3-C7 1.54, 2.09, 4.37; C8-H20 1.09, 1.40, 3.83; C1-H20 3.10, 1.33, 1.09


C#C/N=C\OC=C → C1=CC[C@H]2O[C@H]2N=1

12
reactant, positions in Å
C 1.605 1.321 1.573
C 1.639 0.829 0.469
N 1.859 0.344 -0.760
C 1.057 -0.356 -1.453
O -0.198 -0.777 -1.220
C -0.969 -0.202 -0.224
C -1.978 -0.888 0.295
H 1.543 1.732 2.548
H 1.395 -0.734 -2.407
H -0.717 0.813 0.035
H -2.612 -0.417 1.027
H -2.174 -1.905 -0.004

12
transition state, 42.9 kcal/mol above the reactant
C -0.179 1.592 -0.010
C 0.851 1.227 -0.664
N 1.636 0.176 -0.890
C 1.091 -0.988 -1.054
O -0.216 -1.319 -0.826
C -0.353 -0.982 0.537
C -1.020 0.200 0.840
H -0.786 2.474 0.049
H 1.707 -1.817 -1.377
H 0.356 -1.471 1.188
H -1.106 0.425 1.897
H -1.927 0.368 0.267

12
product, +5.1 kcal/mol relative to the reactant
C -0.406 1.495 -0.140
C 0.791 1.268 -0.647
N 1.669 0.395 -0.699
C 1.008 -0.911 -0.669
O -0.298 -1.072 -1.175
C -0.153 -0.946 0.247
C -0.688 0.357 0.838
H -1.169 2.125 -0.558
H 1.677 -1.743 -0.825
H -0.348 -1.852 0.808
H -0.261 0.497 1.832
H -1.768 0.270 0.949

Changing bonds at start, saddle and product (Å; atoms numbered as listed): C1-C7 4.40, 1.84, 1.53; C4-C6 2.37, 2.15, 1.48